Calculated relative energies of isomers, kcal/mol (electronic energies, gas phase; best shapes found; machine-learned potential)

isomer,energy
CCC1NS[SiH2]O1,0.0
[SiH3]OC1CCSN1,22.9 ± 0.5
CCS/N=C/O[SiH3],27.6 ± 0.5
NC(CC=S)O[SiH3],28.9 ± 0.5

---

isomer,energy
CNC(=[NH+]\C)/C([O-])=C/S,0.0
CNC(=[NH+]\C)/C([O-])=C\S,1.2 ± 0.6
CNC1(NC)C(=O)C1S,25.9 ± 0.6

---

isomer,energy
CCP(Br)C(C)N,0.0
CCP(N)C(C)Br,3.7 ± 0.5
CCP(N)CCBr,7.4 ± 0.5

---

isomer,energy
Cl/C=C1/N=C=CC=N1,0.0
C=C1N=C=C(Cl)C=N1,2.7 ± 2.1
ClCc1nc#ccn1,2.8 ± 2.1
ClCC1=NC=C2[C]N21,31.7 ± 2.1
ClC[n+]1[c-]nc#cc1,48.6 ± 2.1

---

isomer,energy
O=C1CNC(S)C(=O)N1,0.0
O=C(CNC=S)/N=C/O,15.1 ± 0.6
O=C1CNC(S)C(O)=N1,17.3 ± 0.6
O=C=NC(=O)CNCS,17.8 ± 0.6
O=C1C[NH2+]C([S-])C(O)=N1,36.4 ± 0.6
OC1=N[C@]2(O)CN2[C@H]1S,43.2 ± 0.6

---

isomer,energy
C[C@H]1NCC[C@H](O)O1,0.0
CC(O)NCCC=O,10.2 ± 0.6
C/C=N\CCC(O)O,11.9 ± 0.6
C=N[C@H](C)O[C@H](C)O,18.3 ± 0.6